Easiest reactions found, calculated (gas phase, electronic energies; reactants and products apart; closed-shell steps only)

**CC1=NOCC(=O)/C1=C\O**

| product | barrier (kcal/mol) | reaction energy (kcal/mol) |
|---|---|---|
| CC1=NOCC(O)=C1C=O | 4.6 ± 0.7 | 1.6 ± 0.7 |
| C=C1NOCC(=O)/C1=C\O | 66.6 ± 0.7 | 13.9 ± 0.7 |
| C/C(N=O)=C1\C(=O)CC1O | 105.3 ± 0.7 | 38.7 ± 2.1 |


**C=C(SCC=O)C(N)C1=CN1**

| product | barrier (kcal/mol) | reaction energy (kcal/mol) |
|---|---|---|
| C[C@]1(SCC=O)[C@H](N)[C@@]12C=N2 | 28.7 ± 0.8 | -18.6 ± 0.8 |
| C=COCC(=S)C(N)C1=CN1 | 37.5 ± 0.8 | 13.5 ± 0.8 |
| N/C(C1=CN1)=C1\CC(O)CS1 | 38.5 ± 0.8 | -23.1 ± 0.8 |
| C[C@]1(SCC=O)[C@@H](N)[C@]12C=N2 | 40.3 ± 0.8 | -18.1 ± 0.8 |
| C=C=O.CC(=S)C(N)C1=CN1 | 60.5 ± 0.9 | 15.3 ± 0.8 |


**C#CC1(CC(=C)C)CO1**

| product | barrier (kcal/mol) | reaction energy (kcal/mol) |
|---|---|---|
| C#CC(=O)CCC(=C)C | 53.8 ± 0.4 | -23.5 ± 0.4 |
| C=C(C)CC1=C=COC1 | 62.4 ± 0.4 | 11.9 ± 0.4 |


**C/C=C(\Br)C(CC)P1=CN=1**

| product | barrier (kcal/mol) | reaction energy (kcal/mol) |
|---|---|---|
| CC/C=C(\Br)[C@H](C)[C@H]1N=P1 | 20.2 ± 0.7 | 4.1 ± 0.7 |
| CC/C=C(/Br)[C@H](C)[C@@H]1N=P1 | 24.2 ± 0.8 | 5.7 ± 0.7 |
| C/C=C(\Br)C(CC)PC#N | 43.5 ± 2.1 | -24.4 ± 0.7 |
| C/C=C\C(Br)=C\C.C1N=P1 | 47.6 ± 0.7 | 30.1 ± 0.7 |
| C/C=C(Br)/C(CC)=P/C=N | 56.2 ± 2.2 | -1.9 ± 0.7 |
| CCC1=C(Br)C(C)N2CP12 | 59.0 ± 0.7 | -19.8 ± 0.7 |
| C=C.CC/C(Br)=C\P1C=N1 | 60.1 ± 0.7 | 27.0 ± 0.7 |


**CCCN(C)C.ClC1=COPC1**

| product | barrier (kcal/mol) | reaction energy (kcal/mol) |
|---|---|---|
| C1=COPC1.CCCN(C)CCl | 60.1 ± 2.2 | -8.2 ± 0.8 |
| CCCN(C)C[C@H]1OPC[C@@H]1Cl | 91.3 ± 0.9 | -25.4 ± 0.8 |


**C=C(N)P1[C@H]2C[C@]1(O)CN2**

| product | barrier (kcal/mol) | reaction energy (kcal/mol) |
|---|---|---|
| C/C(N)=P\C1C=C(O)CN1 | 47.3 ± 0.8 | -5.8 ± 0.7 |
| C=C(N)PC1CC(=O)CN1 | 59.4 ± 0.7 | -14.6 ± 0.7 |
| C=C(N)P1C(=O)CNC1C | 74.6 ± 0.7 | -19.4 ± 0.7 |
| C=C(N)P1C(=O)CC1NC | 83.8 ± 0.7 | -3.6 ± 0.7 |


**CC(C)C=C=N.N#COC1CC1**

| product | barrier (kcal/mol) | reaction energy (kcal/mol) |
|---|---|---|
| CC(C)C(C#N)C(=N)OC1CC1 | 12.0 ± 0.8 | -53.9 ± 0.8 |
| CC(C)C[C@H]1C[C@H]1OC#N.[C-]#[NH+] | 81.2 ± 0.9 | -5.7 ± 0.8 |


**C#CN=C=O.C[C@H]1C(P)[C@@H]1C**

| product | barrier (kcal/mol) | reaction energy (kcal/mol) |
|---|---|---|
| C[C@H]1C(P/C=C\N=C=O)[C@@H]1C | 47.1 ± 2.1 | -48.3 ± 0.8 |
| C#CN1C(=O)[C@@H](C)[C@H](P)[C@@H]1C | 47.4 ± 0.8 | -41.1 ± 0.8 |
| C=C(N=C=O)C1(P)[C@H](C)[C@H]1C | 73.7 ± 2.1 | -48.0 ± 0.8 |


**CN1CC(C)(ON)SCO1**

| product | barrier (kcal/mol) | reaction energy (kcal/mol) |
|---|---|---|
| C=C(CN(C)OCS)ON | 55.2 ± 0.7 | 19.8 ± 0.7 |
| C=NCC(C)(ON)SCO | 60.2 ± 0.8 | -21.0 ± 0.7 |
| CNCC(C)(ON)SC=O | 62.2 ± 2.1 | -30.2 ± 0.7 |
| CC1=CN(C)OCS1.NO | 65.3 ± 0.7 | 17.6 ± 0.7 |
| C/C(=C\N(C)OCS)ON | 65.8 ± 0.7 | 21.1 ± 0.7 |


**C[C@H]1N[C@@]1(F)CCl**

| product | barrier (kcal/mol) | reaction energy (kcal/mol) |
|---|---|---|
| C/C=[NH+]/[C-](F)CCl | 42.6 ± 0.5 | 27.2 ± 0.5 |
| CC1N=C1CCl.F | 58.7 ± 0.5 | 21.9 ± 0.5 |
| CC1N/C1=C\Cl.F | 63.6 ± 0.5 | 25.6 ± 0.5 |
| CC(F)C(=N)CCl | 63.7 ± 0.5 | -15.1 ± 0.5 |
| CC1=C(CCl)N1.F | 71.3 ± 0.5 | 50.7 ± 0.5 |
| C=CC(N)(F)CCl | 81.8 ± 0.5 | -14.8 ± 0.5 |


**O=C=C=CCl.SC1=C2C=C[C]N2S1**

| product | barrier (kcal/mol) | reaction energy (kcal/mol) |
|---|---|---|
| O=C1/C(=C\Cl)[C@]2(S)SN3[C]C=C[C@]132 | 14.6 ± 1.1 | -41.7 ± 0.9 |
| O=C=C(CCl)C12C=C[C]N1SC2=S | 17.0 ± 0.9 | -50.1 ± 0.9 |


**C=C(CC)[Si](C)(C)F**

| product | barrier (kcal/mol) | reaction energy (kcal/mol) |
|---|---|---|
| C=C.C=C[Si](C)(C)F | 78.4 ± 0.6 | 27.2 ± 0.6 |
| CC1([Si](C)(C)F)CC1 | 79.9 ± 2.1 | 4.6 ± 0.6 |
| C.C=C1CC[Si]1(C)F | 88.6 ± 0.6 | 26.7 ± 0.6 |
| C#CCC.C[SiH](C)F | 92.0 ± 0.6 | 43.5 ± 0.6 |